Computed reactions, easiest found (electronic energies, gas phase; products apart; closed-shell steps only; machine-learned potential, ±0.03 eV)

{
 "reactant": "CP(Cl)[C@@H]1CN=N[C@H]1CCl",
 "reactions_ev": [
  {
   "product": "CP(Cl)C/C=C/CCl.N#N",
   "barrier": 1.64,
   "reaction_energy": -1.48,
   "type": "loss of nitrogen"
  },
  {
   "product": "C=C1N=NCC1P(C)Cl.Cl",
   "barrier": 2.74,
   "reaction_energy": 0.63,
   "type": "loss of hydrogen chloride"
  },
  {
   "product": "C=P[C@@H]1CN=N[C@H]1CCl.Cl",
   "barrier": 2.79,
   "reaction_energy": 1.81,
   "type": "loss of hydrogen chloride"
  },
  {
   "product": "C/P=C1/CN=NC1CCl.Cl",
   "barrier": 2.87,
   "reaction_energy": 1.72,
   "type": "loss of hydrogen chloride"
  },
  {
   "product": "CCl.CP(Cl)C1C=NN=C1",
   "barrier": 3.36,
   "reaction_energy": 0.76,
   "type": "loss of chloromethane"
  },
  {
   "product": "C=N/N=C(/CCl)CP(C)Cl",
   "barrier": 4.27,
   "reaction_energy": 0.46
  }
 ]
}


{
 "reactant": "BC(F)OCC(C)C",
 "reactions_ev": [
  {
   "product": "B=COCC(C)C.F",
   "barrier": 2.89,
   "reaction_energy": 1.48,
   "type": "loss of hydrogen fluoride"
  }
 ]
}


{
 "reactant": "C=CC(=C)NC(N)(O)OCC",
 "reactions_ev": [
  {
   "product": "C=CC(C)=N.CCOC(N)=O",
   "barrier": 1.27,
   "reaction_energy": -0.63
  },
  {
   "product": "C=CC(=C)N.CCOC(N)=O",
   "barrier": 1.62,
   "reaction_energy": -0.49
  },
  {
   "product": "C=CC(=C)[N-]C([NH3+])(O)OCC",
   "barrier": 2.1,
   "reaction_energy": 1.7,
   "type": "[1,3] hydrogen shift"
  },
  {
   "product": "C=CC(=C)NC(=N)OCC.O",
   "barrier": 2.16,
   "reaction_energy": 0.2,
   "type": "loss of water"
  },
  {
   "product": "C=C1N[C@@](O)(OCC)N[C@H]1C",
   "barrier": 2.86,
   "reaction_energy": -0.55
  },
  {
   "product": "C/C=C1/CNC(O)(OCC)N1",
   "barrier": 3.34,
   "reaction_energy": -0.47
  }
 ]
}